[1,3] hydrogen shift, calculated barrier and reaction energy (gas phase, no zero-point energy; closed-shell steps only)

(barrier, reaction energy; kJ/mol)
CS(=O)(=O)CC(N)(O)F → C=S(=O)(O)CC(N)(O)F: 304 ± 3, 207 ± 3
CC(=O)NCC(N)(O)S → CC(=O)NCC([NH3+])(O)[S-]: 111 ± 3, 33 ± 3
CC(C)=C(O)SCCl → CC(C)C(=O)SCCl: 241 ± 2, -72 ± 2
C[SiH]1CCC(=O)C1 → C[SiH]1CC=C(O)C1: 289 ± 2, 35 ± 2
CS/C(C)=C(\C)F → C=C([SH+]C)[C-](C)F: 356 ± 2, 340 ± 2
C=NS/N=C(\CO)C(C)=O → C=NS/N=C(\CO)C(=C)O: 295 ± 3, 33 ± 3
O=C=C(F)P → O=CC(F)=P: 180 ± 2, -41 ± 1
C=CC/C(=N\C)SN → C=C/C=C(/NC)SN: 351 ± 2, 3 ± 2
CC(=O)CCC(N)(O)S → C=C(O)CCC(N)(O)S: 290 ± 3, 51 ± 3
CC1(F)CCC(=S)N1N=S → CC1(F)CC=C(S)N1N=S: 266 ± 3, 35 ± 3
COCC(=N)C(C)C → COCC(N)=C(C)C: 303 ± 2, 12 ± 2
C[SiH]1CCC(=O)C1 → C[SiH]1C=C(O)CC1: 276 ± 2, 22 ± 2
C/C(N)=C(\N)C(N)=O → C/C(N)=C(\N)C(=N)O: 209 ± 2, 71 ± 2
CS(=O)C(N)(O)CC#N → CS(=O)C([NH3+])([O-])CC#N: 151 ± 3, 64 ± 3
CC(=O)C(CF)[SiH](C)C → C/C(O)=C(\CF)[SiH](C)C: 252 ± 3, 51 ± 3
CC(C)C(N)(O)CC(=O)O → CC(C)C([NH3+])(O)/C=C(/[O-])O: 230 ± 3, 153 ± 3
CS(=O)(=O)CC(N)(O)O → C=S(=O)(O)CC(N)(O)O: 273 ± 3, 170 ± 3
C#CC/N=C(C)/C(O)=N\C → C#CC/N=C(\C)C(=O)NC: 133 ± 3, -81 ± 3
C=C(C)C(C)(N)O → C=C(C)C([CH2-])([NH3+])O: 295 ± 2, 279 ± 2
NC(O)CC(F)(F)F → [NH3+]C(O)[CH-]C(F)(F)F: 260 ± 2, 226 ± 2
COP(OC)OC[N+](=O)[O-] → COP(OC)O/C=[N+](\[O-])O: 279 ± 3, 60 ± 3
C[C@H]1C(=S)OC(=O)N[C@]1(C)N → C[C@H]1C(=S)OC(O)=N[C@]1(C)N: 208 ± 3, 53 ± 3
CC(=O)[C@H]1ON[Si@H]1C → C=C(O)[C@H]1ON[Si@H]1C: 291 ± 3, 46 ± 2
C/C=C(/C)N[SiH3] → C=C(CC)N[SiH3]: 313 ± 2, 3 ± 2
CC(=O)N(C)C#[NH+] → C=C(O)N(C)C#[NH+]: 322 ± 2, 57 ± 2